Calculated reactions, lowest barriers found (gas phase, electronic energies; reactants and products apart; closed-shell steps only)

From C=C=NC#CCl.NC1(N)CC1F
- C=C(N=C=[C-]Cl)[NH2+][C@@]1(N)C[C@@H]1F: barrier 7.5 ± 0.8 kcal/mol   reaction energy -1.8 ± 0.8 kcal/mol  (addition)

From CCOC(=N)N
- C=C.NC(N)=O: barrier 49.6 ± 0.4 kcal/mol   reaction energy 2.4 ± 0.4 kcal/mol  (loss of ethylene)
- CCNC(N)=O: barrier 56.8 ± 0.4 kcal/mol   reaction energy -18.8 ± 0.4 kcal/mol  ([1,3] shift of a group)
- CCO.N=C=N: barrier 60.0 ± 0.4 kcal/mol   reaction energy 25.9 ± 0.4 kcal/mol  (loss of ethanol)
- CCOC#N.N: barrier 69.2 ± 0.4 kcal/mol   reaction energy 27.2 ± 0.4 kcal/mol  (loss of ammonia)
- CCO.N#CN: barrier 69.8 ± 0.4 kcal/mol   reaction energy 22.4 ± 0.4 kcal/mol  (loss of ethanol)

From CCCC#C[C@@H](P)[C@H](F)PC
- C/P=C/F.CCCC=C=CP: barrier 50.2 ± 0.8 kcal/mol   reaction energy 27.6 ± 0.8 kcal/mol
- CCCC#C/C(P)=C\PC.F: barrier 52.5 ± 0.8 kcal/mol   reaction energy 5.8 ± 0.8 kcal/mol  (loss of hydrogen fluoride)
- CCCC#CC(P)/C=P/C.F: barrier 56.5 ± 0.8 kcal/mol   reaction energy 10.6 ± 0.8 kcal/mol  (loss of hydrogen fluoride)
- CCCC#CC(P)/C=P\C.F: barrier 58.8 ± 0.8 kcal/mol   reaction energy 10.7 ± 0.8 kcal/mol  (loss of hydrogen fluoride)
- CCC/C=C1/P[C@H]1[C@H](F)PC: barrier 73.2 ± 2.1 kcal/mol   reaction energy -8.0 ± 0.8 kcal/mol

From CC(=O)/C(C)=C(\O)CN
- C/C(O)=C(\C)C(=O)CN: barrier 3.6 ± 0.6 kcal/mol   reaction energy -1.3 ± 0.6 kcal/mol  ([1,5] hydrogen shift)

From C=COC(C)C(=C\C)/N=N/C
- C/C=C(/N=N/C)C(C)CC=O: barrier 34.1 ± 0.8 kcal/mol   reaction energy -15.9 ± 0.8 kcal/mol  ([3,3] sigmatropic shift)
- C/C=C(CC)\N=N\C.C=C=O: barrier 48.8 ± 0.8 kcal/mol   reaction energy 4.7 ± 0.8 kcal/mol  (loss of ketene)

From CNOC1=C(O)N1C
- C/N=C(/O)[C]ONC: barrier 1.2 ± 0.6 kcal/mol   reaction energy -27.8 ± 0.6 kcal/mol  (ring opening)

From CN1NCCC1N
- CNNCCC=N: barrier 54.5 ± 0.5 kcal/mol   reaction energy 15.7 ± 0.5 kcal/mol
- CCNN(C)C=N: barrier 86.1 ± 0.5 kcal/mol   reaction energy 3.1 ± 0.5 kcal/mol

From CB(O)C(C)Cl.FCC1=NC1Br
- C[C@@H](Cl)B(O)N1[C@@H](Br)[C@@]1(C)CF: barrier 32.0 ± 0.8 kcal/mol   reaction energy -50.6 ± 0.8 kcal/mol

From CCC/N=C1\C=C(C)OC1C
- C=C.C=N[C@@H]1C=C(C)O[C@H]1C: barrier 66.4 ± 0.8 kcal/mol   reaction energy 38.8 ± 0.8 kcal/mol  (loss of ethylene)
- C=C/C(CC(C)=O)=N/CCC: barrier 79.8 ± 0.8 kcal/mol   reaction energy 10.9 ± 0.8 kcal/mol

From C=CC(=O)C(C)BS
- C=C/C(=C/C)OBS: barrier 17.0 ± 0.6 kcal/mol   reaction energy -18.6 ± 0.6 kcal/mol  ([1,3] shift of a group)
- B=S.C=C/C(O)=C/C: barrier 21.8 ± 0.6 kcal/mol   reaction energy 22.3 ± 0.6 kcal/mol
- CC1B(S)CCC1=O: barrier 35.1 ± 0.6 kcal/mol   reaction energy -24.2 ± 0.6 kcal/mol
- C/C=C1\OSBC1C: barrier 53.2 ± 2.1 kcal/mol   reaction energy 12.8 ± 0.6 kcal/mol
- C[C@@H]1BS[C@H](C)C1=O: barrier 60.3 ± 0.6 kcal/mol   reaction energy -19.5 ± 0.6 kcal/mol
- C=C=C(O)C(C)BS: barrier 72.8 ± 0.6 kcal/mol   reaction energy 26.9 ± 0.6 kcal/mol  ([1,3] hydrogen shift)

From CC#CNF
- CC(F)=C=N: barrier 39.4 ± 2.0 kcal/mol   reaction energy -53.1 ± 0.3 kcal/mol  ([1,3] shift of a group)
- CC1=CN1F: barrier 66.6 ± 0.4 kcal/mol   reaction energy 6.3 ± 0.3 kcal/mol

From S=C1OC=CCO1
- C=CC=O.O=C=S: barrier 29.4 ± 0.5 kcal/mol   reaction energy -17.8 ± 0.5 kcal/mol  (retro-[4+2] cycloaddition)
- O=C/C=C\OC=S: barrier 68.1 ± 0.5 kcal/mol   reaction energy 6.0 ± 0.5 kcal/mol